Calculated reactions (gas phase, no zero-point energy; from a machine-learned potential, ±0.6 kcal/mol)

CC/C([NH:1][O:2][CH3:3])=[C:4](\O)Br → CCC(=[NH:1])[CH:4](O)Br.[O:2]=[CH2:3] (loss of formaldehyde): broken N1–O2, C3–H5; formed C4–H5; activation energy 27.1 kcal/mol

CC/C(NOC)=[C:1](\[OH:2])[Br:3] → CCC(NOC)=[C:1]=[O:2].[BrH:3] (loss of hydrogen bromide): broken C1–Br3, O2–H4; formed Br3–H4; activation energy 46.7 kcal/mol

CON/C(=C(\Br)[OH:3])[CH2:2][CH3:1] → CONC(C(Br)=[O:3])=[CH2:2].[CH4:1] (loss of methane): broken C1–C2, O3–H4; formed C1–H4; activation energy 63.2 kcal/mol

CC(=CC#[C:2]C(F)=C=N)[CH3:1] → CC(C=C=[CH:2]C(F)=C=N)=[CH2:1] ([1,5] hydrogen shift): broken C1–H3; formed C2–H3; activation energy 49.9 kcal/mol

CC(C)=C[C:1]#CC(F)=C=[NH:2] → CC(C)=C[CH:1]=C=C(F)C#[N:2] ([1,5] hydrogen shift): broken N2–H3; formed C1–H3; activation energy 50.5 kcal/mol

C[C:1](C)=CC#CC(F)=[C:2]=N → C[C:1]1(C)C=C=C=C(F)[C:2]1=N (ring closure (ring of 6)): formed C1–C2; activation energy 52.3 kcal/mol

C=C(C)/N=[C:1](\[F:2])[P:3](N)[SiH3:4] → C=C(C)N=[C:1]=[P:3]N.[F:2][SiH3:4] (fragmentation): broken C1–F2, P3–Si4; formed F2–Si4; activation energy 20.9 kcal/mol

C=C(C)/[N:1]=C(\F)P(N)[SiH3:2] → C=C(C)[NH:1]C(F)=P(N)=[SiH2:2] ([1,4] hydrogen shift): broken Si2–H3; formed N1–H3; activation energy 38.8 kcal/mol

CC(/N=[C:2](\F)P(N)[SiH3:3])=[CH2:1] → CC(=N[C:2]1(F)P(N)[SiH2:3]1)[CH3:1] (rearrangement): broken Si3–H4; formed C1–H4, C2–Si3; activation energy 46.8 kcal/mol

CC(/N=[C:2](\F)P(N)[SiH3])=[CH2:1] → CC1=N[C:2](F)(P(N)[SiH3])[CH2:1]1 (ring closure (ring of 4)): formed C1–C2; activation energy 48.0 kcal/mol

C=C(C)/[N:1]=[C:2](\F)P(N)[SiH3:3] → C=C(C)[N:1]1[CH:2](F)P(N)[SiH2:3]1 (rearrangement): broken Si3–H4; formed N1–Si3, C2–H4; activation energy 63.1 kcal/mol